Easiest reactions found, calculated (gas phase, no zero-point energy; reactants and products apart; closed-shell steps only; from a machine-learned potential)

Start: NSC=C=S.NSN1C=CC1
* NSC#CSC1CCN1SN, Ea = 21.8 ± 0.8 kcal/mol, ΔE = -23.9 ± 0.8 kcal/mol  (addition)
* NSC#CSC1CN(SN)C1, Ea = 25.0 ± 0.8 kcal/mol, ΔE = -20.4 ± 0.8 kcal/mol  (addition)

Start: C#CSC(C)(S)CC#N
* C=C=S.CC(=S)CC#N, Ea = 30.0 ± 0.6 kcal/mol, ΔE = 5.8 ± 0.6 kcal/mol
* C/C(S)=C\C#N.C=C=S, Ea = 41.3 ± 0.6 kcal/mol, ΔE = 3.9 ± 0.6 kcal/mol
* C=C(S)CC#N.C=C=S, Ea = 43.9 ± 0.6 kcal/mol, ΔE = 9.1 ± 0.6 kcal/mol
* C#CS.CC(=S)CC#N, Ea = 48.8 ± 0.6 kcal/mol, ΔE = 21.5 ± 0.6 kcal/mol
* C#CS.C/C(S)=C\C#N, Ea = 53.0 ± 0.6 kcal/mol, ΔE = 19.6 ± 0.6 kcal/mol
* C=C1SC(C)(CC#N)S1, Ea = 65.3 ± 0.6 kcal/mol, ΔE = -25.3 ± 0.6 kcal/mol

Start: C[C@@H]1O[C@@]2(Br)C[C@@H]12
* C/C=C/CC(=O)Br, Ea = 34.1 ± 0.5 kcal/mol, ΔE = -40.9 ± 0.5 kcal/mol

Start: C=NC/C(OC)=C(\C)SCC
* C=C(SCC)C1(OC)CN1C, Ea = 45.0 ± 0.8 kcal/mol, ΔE = 12.0 ± 0.8 kcal/mol
* C=C.C=NCC(OC)C(C)=S, Ea = 48.8 ± 0.8 kcal/mol, ΔE = 22.8 ± 0.8 kcal/mol  (loss of ethylene)

Start: CC1(C)N[C@@H](O)O[C@@H]1OC=N
* CC(C)(NC=O)C(O)OC=N, Ea = 34.1 ± 0.8 kcal/mol, ΔE = -11.5 ± 0.8 kcal/mol
* CC1(C)N=COC1OC=N.O, Ea = 49.1 ± 0.8 kcal/mol, ΔE = 6.9 ± 0.8 kcal/mol  (loss of water)
* CC(C)(COC=N)NC(=O)O, Ea = 88.5 ± 0.8 kcal/mol, ΔE = -22.4 ± 0.8 kcal/mol

Start: CC[C@@H]1CON=C(C)[C@H]1C
* C=C1NOC[C@@H](CC)[C@@H]1C, Ea = 68.5 ± 0.7 kcal/mol, ΔE = 13.0 ± 0.7 kcal/mol  ([1,3] hydrogen shift)
* CCC(C)/C(C)=C(/C)N=O, Ea = 93.2 ± 0.7 kcal/mol, ΔE = 21.7 ± 0.7 kcal/mol

Start: C=C=C(Br)C#N.C=C=C(Br)PS
* C#CC(Br)(PS)C(=N)C(Br)=C=C, Ea = 38.2 ± 0.8 kcal/mol, ΔE = -5.6 ± 0.8 kcal/mol  (addition)

Start: CCCC(C)(C=O)OC
* C=O.CCC/C(C)=C/O, Ea = 58.1 ± 0.4 kcal/mol, ΔE = 18.2 ± 0.4 kcal/mol  (loss of formaldehyde)
* CC/C=C(\C)C=O.CO, Ea = 68.5 ± 0.4 kcal/mol, ΔE = 11.1 ± 0.4 kcal/mol  (loss of methanol)
* [CH]OC(C)(CO)CCC, Ea = 74.6 ± 0.4 kcal/mol, ΔE = 50.9 ± 0.4 kcal/mol
* CCC.COC(C)=C=O, Ea = 78.4 ± 0.4 kcal/mol, ΔE = 32.8 ± 0.4 kcal/mol
* C=O.CCCC1(C)CO1, Ea = 80.1 ± 0.4 kcal/mol, ΔE = 29.3 ± 0.4 kcal/mol  (loss of formaldehyde)
* C=C(CCC)OC.C=O, Ea = 81.3 ± 0.5 kcal/mol, ΔE = 25.7 ± 0.4 kcal/mol  (loss of formaldehyde)

Start: CN/C=N/C(C)(C)CCCO
* CNC1NC(C)(C)CCCO1, Ea = 42.9 ± 0.8 kcal/mol, ΔE = 4.5 ± 0.8 kcal/mol
* C=CCC(C)(C)/N=C/NC.O, Ea = 76.0 ± 0.8 kcal/mol, ΔE = 16.3 ± 0.8 kcal/mol  (loss of water)
* C.CNC#[N+][C-](C)CCCO, Ea = 88.4 ± 0.8 kcal/mol, ΔE = 46.5 ± 0.8 kcal/mol  (loss of methane)
* [CH2-][NH2+]/C=N/C(C)(C)CCCO, Ea = 101.1 ± 0.8 kcal/mol, ΔE = 75.7 ± 0.8 kcal/mol  ([1,2] hydrogen shift)

Start: B1C2=C1SC2.CC1CC=NP1
* CC1CC=[N+]([BH-]2C3=C2SC3)P1, Ea = -1.6 ± 0.8 kcal/mol, ΔE = -15.7 ± 0.8 kcal/mol  (addition)

Start: C/C(=C\N)CP.N#CSCCF
* CC(C=N)(CP)/N=C/SCCF, Ea = 35.0 ± 0.8 kcal/mol, ΔE = -9.3 ± 0.8 kcal/mol  (addition)

Start: CC(C)BC(C)O
* C[BH-](C=[OH+])C(C)C, Ea = 23.9 ± 0.5 kcal/mol, ΔE = 19.8 ± 0.5 kcal/mol  ([1,2] shift of a group)
* BC(C)C.C=CO, Ea = 29.3 ± 0.5 kcal/mol, ΔE = 30.0 ± 0.5 kcal/mol
* B=C(C)O.CCC, Ea = 49.3 ± 0.5 kcal/mol, ΔE = 50.7 ± 0.5 kcal/mol
* C=CBC(C)C.O, Ea = 65.2 ± 0.5 kcal/mol, ΔE = 8.1 ± 0.5 kcal/mol  (loss of water)